Lowest calculated barriers found (gas phase, electronic energies; products apart; closed-shell steps only)

Reactant: C#CCPOC
Product: CO[PH]12C=C1C2
Reaction energy: 32.1 ± 0.4 kcal/mol
Barrier: 32.9 ± 0.4 kcal/mol

Reactant: C#CCPOC
Product: C=C1CP1OC
Reaction energy: -7.2 ± 0.4 kcal/mol
Barrier: 51.1 ± 2.0 kcal/mol

Reactant: C#CCPOC
Product: COPC1=CC1
Reaction energy: 17.1 ± 0.4 kcal/mol
Barrier: 75.7 ± 0.4 kcal/mol

---

Reactant: O=C1O[C@@H]2[C@H](F)[C@H]12
Product: O=C=CC(F)C=O
Reaction energy: -12.8 ± 0.5 kcal/mol
Barrier: 18.7 ± 0.5 kcal/mol

Reactant: O=C1O[C@@H]2[C@H](F)[C@H]12
Product: FC1C=C1.O=C=O
Reaction energy: -6.8 ± 0.5 kcal/mol
Barrier: 49.9 ± 0.5 kcal/mol

Reactant: O=C1O[C@@H]2[C@H](F)[C@H]12
Product: O=C/C=C\F.[C-]#[O+]
Reaction energy: -14.5 ± 0.5 kcal/mol
Barrier: 60.6 ± 0.5 kcal/mol

Reactant: O=C1O[C@@H]2[C@H](F)[C@H]12
Product: O=C=C[C@@H]1O[C@H]1F
Reaction energy: 2.1 ± 0.5 kcal/mol
Barrier: 68.9 ± 2.1 kcal/mol

---

Reactant: C[C@@H]1CN(N)[C@H](C)CO1
Product: C/C=C/N(N)C(C)CO
Reaction energy: 8.9 ± 0.6 kcal/mol
Barrier: 86.0 ± 0.6 kcal/mol

Reactant: C[C@@H]1CN(N)[C@H](C)CO1
Product: C=C(C)N(N)CC(C)O
Reaction energy: 6.3 ± 0.6 kcal/mol
Barrier: 86.0 ± 0.6 kcal/mol

Reactant: C[C@@H]1CN(N)[C@H](C)CO1
Product: CCCN(N)C(C)C=O
Reaction energy: 5.8 ± 0.6 kcal/mol
Barrier: 94.4 ± 2.1 kcal/mol

---

Reactant: COC(C)(C=O)N(C)C
Product: C/C(=C/O)N(C)C.C=O
Reaction energy: 15.1 ± 0.7 kcal/mol
Barrier: 48.9 ± 0.7 kcal/mol

Reactant: COC(C)(C=O)N(C)C
Product: C=NC.CO/C(C)=C/O
Reaction energy: 24.2 ± 0.6 kcal/mol
Barrier: 55.5 ± 0.6 kcal/mol

Reactant: COC(C)(C=O)N(C)C
Product: COC(C)([C-]=O)[NH+](C)C
Reaction energy: 55.8 ± 0.7 kcal/mol
Barrier: 57.3 ± 0.7 kcal/mol

Reactant: COC(C)(C=O)N(C)C
Product: CC(=C=O)N(C)C.CO
Reaction energy: 22.2 ± 0.7 kcal/mol
Barrier: 60.8 ± 0.6 kcal/mol

Reactant: COC(C)(C=O)N(C)C
Product: C=C(OC)N(C)C.C=O
Reaction energy: 22.9 ± 0.7 kcal/mol
Barrier: 79.7 ± 0.7 kcal/mol

---

Reactant: N\C=C/C=C/C=C/CC(=O)O
Product: N=C/C=C\C/C=C/CC(=O)O
Reaction energy: 8.0 ± 0.8 kcal/mol
Barrier: 34.0 ± 0.8 kcal/mol

---

Reactant: C=C1OC[C@@]2(Cl)O[C@@H]1S2
Product: C=C(C=O)OCC(=S)Cl
Reaction energy: -4.0 ± 0.7 kcal/mol
Barrier: 29.1 ± 0.6 kcal/mol

Reactant: C=C1OC[C@@]2(Cl)O[C@@H]1S2
Product: C=C(C=S)OCC(=O)Cl
Reaction energy: -12.3 ± 0.7 kcal/mol
Barrier: 31.4 ± 0.7 kcal/mol